[R]C=CO with vinyl alcohol (addition): calculated barriers for 10 substituents R (gas phase, electronic energies; relative to separate molecules; lowest routes found)

R = aminomethyl: C=CO.NC/C=C/O → NCCC(O)CC=O

R,barrier / kcal/mol,reaction energy / kcal/mol
cyclopropyl,28.3 ± 0.4,-32.2 ± 0.4
H,26.7 ± 0.2,-33.9 ± 0.2
methoxycarbonyl,29.1 ± 0.4,-30.2 ± 0.4
fluoro,30.9 ± 0.5,-38.4 ± 0.5
cyclobutyl,28.5 ± 0.4,-32.1 ± 0.4
carboxymethyl,28.6 ± 0.4,-33.5 ± 0.4
aminomethyl,27.2 ± 0.6,-32.6 ± 0.6
bromo,26.3 ± 0.5,-36.6 ± 0.5
ethyl,28.6 ± 0.3,-31.3 ± 0.3
cyanomethyl,28.4 ± 0.6,-35.2 ± 0.6